Loss of propene: 6 computed examples (gas phase, no zero-point energy; products apart; closed-shell steps only)

barrier, reaction energy in kcal/mol
CCCOC#CCOCC=O | C=CC.O=C=CCOCC=O | 35.3 ± 0.4 | -13.5 ± 0.5
CCC/N=C/NC | C=CC.CNC=N | 73.2 ± 0.5 | 18.9 ± 0.5
C=CCN(SCC)C(C)O | C=CC.CCS/N=C(/C)O | 52.7 ± 0.7 | -1.5 ± 0.7
CCCC/C=C\C=O | C=CC.C=CCC=O | 59.5 ± 0.3 | 26.8 ± 0.3
CC(C)C#COCCl | C#COCCl.C=CC | 103.6 ± 0.6 | 27.8 ± 0.6
CCPC(C)(C)C(C)C | C=CC.CCPC(C)C | 106.8 ± 0.6 | 22.3 ± 0.6